Calculated reactions (gas phase, electronic energies; relative to separate molecules; closed-shell steps only)

reactant: ClCc1cccc([CH2:1][C:2]#[N:3])c1
product: ClCc1cccc([CH:1]2[CH:2]=[N:3]2)c1
bonds: broken C1-H4; formed C1-N3, C2-H4
reaction energy: 172 ± 3 kJ/mol
barrier: 327 ± 9 kJ/mol

reactant: [N+](#[CH:3])[O-:4].[SiH3][C:1]#[CH:2]
product: [SiH3][c:1]1[cH:2][cH:3]n[o:4]1
bonds: formed C1-O4, C2-C3
reaction energy: -306 ± 2 kJ/mol
barrier: 48 ± 2 kJ/mol

reactant: [N+](#[CH:3])[O-:4].[SiH3][C:1]#[CH:2]
product: [SiH3][c:1]1[cH:2][o:4]n[cH:3]1
bonds: formed C1-C3, C2-O4
reaction energy: -311 ± 2 kJ/mol
barrier: 53 ± 2 kJ/mol

reactant: C#C[SiH3:1].[N+](#[CH:2])[O-:3]
product: C#C[SiH2:1][O:3]N=[CH2:2]
bonds: broken Si1-H4; formed Si1-O3, H4-C2
reaction energy: -245 ± 2 kJ/mol
barrier: 81 ± 2 kJ/mol

reactant: C#C[SiH3:1].[N+](#[CH:2])[O-:3]
product: C#C[SiH2:1]/[CH:2]=N\[OH:3]
bonds: broken Si1-H4; formed Si1-C2, H4-O3
reaction energy: -165 ± 2 kJ/mol
barrier: 116 ± 2 kJ/mol

reactant: CC[C:1]#[CH:2].[PH3:3]
product: CC[C:1](=[CH2:2])[PH2:3]
bonds: broken P3-H4; formed C1-P3, C2-H4
reaction energy: -155 ± 2 kJ/mol
barrier: 201 ± 2 kJ/mol